Calculated reactions (gas phase, electronic energies; relative to separate molecules; ±0.03 eV)

Start: CC1(OCC=O)CN1

| product | barrier (eV) | kind |
|---|---|---|
| [CH2-]/[NH+]=C(\C)OCC=O | 2.05 | ring opening |
| CC1(CN)OCC1=O | 2.91 |  |
| CC1(O/C=C/O)CN1 | 3.14 | [1,3] hydrogen shift |
| CC1=CN1.O=CCO | 3.68 |  |

---

Start: C=C(C)C=N.c1ccoc1

| product | barrier (eV) | kind |
|---|---|---|
| C=C(C)[C@H]1N[C@@H]2C=C[C@H]1O2 | 1.20 | [4+2] cycloaddition |
| CC1=CN[C@H]2OC=C[C@H]2C1 | 1.40 | [4+2] cycloaddition |
| C/C(=C/N)Cc1ccoc1 | 1.83 | addition |

---

Start: C#CCC=N.C=C/C=C/OC

| product | barrier (eV) | kind |
|---|---|---|
| COC1C=CCC(CC=N)=C1 | 1.10 | [4+2] cycloaddition |